Easiest reactions found, calculated (gas phase, no zero-point energy; reactants and products apart; machine-learned potential, ±2 kJ/mol)

reactant: COC(N)(CO)CCl
product: CO.N=C(CO)CCl
barrier: 226 kJ/mol
reaction energy: +60 kJ/mol

reactant: COC(N)(CO)CCl
product: CN.O=C(CO)CCl
barrier: 276 kJ/mol
reaction energy: +37 kJ/mol

reactant: COC(N)(CO)CCl
product: CO/C(=C\O)CCl.N
barrier: 324 kJ/mol
reaction energy: +69 kJ/mol

reactant: COC(N)(CO)CCl
product: CO/C(=C/O)CCl.N
barrier: 338 kJ/mol
reaction energy: +81 kJ/mol

reactant: COC(N)(CO)CCl
product: CCl.COC(=N)CO
barrier: 363 kJ/mol
reaction energy: +41 kJ/mol

reactant: COC(N)(CO)CCl
product: C=O.COC(N)CCl
barrier: 407 kJ/mol
reaction energy: +90 kJ/mol

---

reactant: C=C(Cl)C(=O)Cl.CCB1COC1
product: CCB1COCCC1(Cl)C(=O)Cl
barrier: 45 kJ/mol
reaction energy: -217 kJ/mol

reactant: C=C(Cl)C(=O)Cl.CCB1COC1
product: C=C(Cl)C(=O)COCB(Cl)CC
barrier: 93 kJ/mol
reaction energy: -227 kJ/mol

reactant: C=C(Cl)C(=O)Cl.CCB1COC1
product: CC(C/C(Cl)=C(\O)Cl)B1COC1
barrier: 183 kJ/mol
reaction energy: -24 kJ/mol

reactant: C=C(Cl)C(=O)Cl.CCB1COC1
product: CCB1COC[C@]2(Cl)C[C@]2(Cl)O1
barrier: 195 kJ/mol
reaction energy: -210 kJ/mol

reactant: C=C(Cl)C(=O)Cl.CCB1COC1
product: O/C(Cl)=C(/Cl)CCCB1COC1
barrier: 246 kJ/mol
reaction energy: -30 kJ/mol